[4+2] cycloaddition: 6 computed examples (electronic energies, gas phase; relative to separate molecules; from a machine-learned potential)

(barrier, reaction energy; kcal/mol)
NC1=CCC=C1.O=C(F)C(=O)C1=NOS1 | NC1=C[C@H]2C[C@@H]1[C@](C(=O)F)(C1=NOS1)O2 | -1.7 ± 1.1 | -20.9 ± 1.1
N=CC#CN=S.O=C1NSC1Br | N=CC1=C=NSO[C@]12NS[C@@H]2Br | 20.0 ± 2.2 | -11.4 ± 2.2
N=CC#CN=S.O=C1NSC1Br | N=CC1=C=NSO[C@]12NS[C@H]2Br | 21.8 ± 2.2 | -6.1 ± 2.2
O=C(Br)P1CN1.O=CC1=CCC1 | Br[C@]1(P2CN2)OC=C2CC[C@@H]2O1 | 28.9 ± 0.8 | -0.1 ± 0.8
C=C=C=CF.C=CC/N=C/C | C/C=N/C[C@H]1CCC#C[C@H]1F | 30.6 ± 0.8 | -18.5 ± 0.8
C=CC(N)=S.O=COCBr | NC1=CCC(OCBr)OS1 | 40.5 ± 0.7 | 8.6 ± 0.7